Isomers, calculated energies in kcal/mol (gas phase, no zero-point energy; best shapes found; machine-learned potential, ±0.6 kcal/mol)

isomer,energy
CCC(C)(C)c1ccc(N)cc1,0
CCC(C)(C)C1=CCC(=N)C=C1,26
CCC(C)(C)C1=C[C@H]2N[C@H]2C=C1,43

isomer,energy
CC(C)CC(=O)[O-],0
CC(C)/C=C(\[O-])O,24
C=C([O-])OC(C)C,33

isomer,energy
CNC(=O)C(=O)/C=C/Cl,0
C/N=C1\OC(Cl)C=C1O,9
C/N=C1\OC(Cl)CC1=O,10
CNc1oc(Cl)cc1O,19

isomer,energy
CC1NCOCS1,0
C/C=N/COCS,11
C=CSCOCN,16

isomer,energy
C=C1CC(=O)C(CC)N1,0
CCC1NC=CCC1=O,0
CCC(N)c1ccco1,2
C#CCC(=O)C(N)CC,32
C#C/C=C(/O)C(N)CC,37
C#CC/C(O)=C(\N)CC,42
C#CC[C@]1(O)N[C@H]1CC,49
CC[C@H](N)[C@@H]1C=C=CO1,72
CC[C@H](N)[C@H]1C=C=CO1,74

isomer,energy
C/C(CN)=N\C(C)=N\O,0
CC(=C/N)/N=C(/C)NO,6
C=C(CN)/N=C(/C)NO,11
C/C(=N\O)NC1(C)CN1,12

isomer,energy
OC1=CCN=CN1,0
O=C1NCN2CC12,3
OC1=NCN2CC12,13
O=C=NCN1CC1,15
N=CN1CC1C=O,27
[O-]C1=NC[NH+]2CC12,40
C=NCC1OC1=N,40
O[C@@]12NCN3[C@@H]1[C@H]32,58
OC1=C2CN2CN1,61

isomer,energy
CC1N=CCC1(F)F,0
C[C@]1(F)CC=N[C@H]1F,6
FC1(F)CCN2CC21,20
C/C=N\C=C/C(F)F,22

isomer,energy
CCC(C)(C)C#N,0
CC1(C)CCC1=N,21
CC1C(=N)C1(C)C,39
CCC1(C)CC1=N,39
CC1(C)[C]NCC1,40

isomer,energy
CC1(O)C(=S)C=C(Cl)/C1=N/N,0
CC(=O)C(=N\N)/C(Cl)=C\C=S,15
CC1(O)C(S)=CC(Cl)=C1N=N,15
CC1(O)C(=S)CC(Cl)=C1N=N,21
CC1(O)C(S)=C=C(Cl)/C1=N/N,62